Computed reactions, easiest found (gas phase, electronic energies; products apart; machine-learned potential, ±0.6 kcal/mol)

Start: CCP1C[SiH2]CC1(C)Cl
* CCP1C[SiH2]C=C1C.Cl, Ea = 35.3 kcal/mol, ΔE = 15.5 kcal/mol
* C=C1C[SiH2]CP1CC.Cl, Ea = 46.6 kcal/mol, ΔE = 19.5 kcal/mol
* CCC1(C)C[SiH2]CP1Cl, Ea = 49.1 kcal/mol, ΔE = -16.3 kcal/mol
* CC[PH]1(Cl)C[SiH2]C=C1C, Ea = 64.7 kcal/mol, ΔE = 13.9 kcal/mol
* C[C@]1(Cl)C[Si@@H]2CCP1C2.[H][H], Ea = 81.5 kcal/mol, ΔE = 16.1 kcal/mol

* * *

Start: C=C(OC)/C(=C\C)CCC
* C=C/C(CCC)=C(\C)OC, Ea = 39.9 kcal/mol, ΔE = 2.0 kcal/mol
* CCCC1=C(OC)CC1C, Ea = 47.6 kcal/mol, ΔE = 6.5 kcal/mol
* C=C1OC[C@H](C)[C@@H]1CCC, Ea = 104.9 kcal/mol, ΔE = -17.5 kcal/mol